[1,3] hydrogen shift, calculated barrier (gas phase, no zero-point energy; closed-shell steps only; ±0.7 kcal/mol)

barrier in kcal/mol
C=CC(SC)N(N)C[SiH2]O → C=C[C-](SC)N([NH3+])C[SiH2]O: 64
CC(=O)NCS(C)=O → CC(=O)N[CH-][S+](C)O: 51
CP(C)(=O)CC(=O)NCS → CP(C)(=O)/C=C(\O)NCS: 52
COP(=O)(CC(=O)NCC(=O)O)OC → COP(=O)(/C=C(/O)NCC(=O)O)OC: 60
C#CCC(=O)NCC=O → C#C/C=C(/[O-])[NH2+]CC=O: 74
CCC[C@H](S)[C@@H](F)C(C)=O → CCCC(S)/C(F)=C(/C)O: 75
O=c1cc(Cl)[nH]c(=O)[nH]1 → O=c1cc(Cl)nc(O)[nH]1: 45
CS(=O)CC(=O)NCC(C)(C)C → [CH2-][S+](O)CC(=O)NCC(C)(C)C: 52
CN(C)CNC(=O)CP(C)(C)=O → C=P(C)(O)CC(=O)NCN(C)C: 61
NCc1cc(=O)[nH]c(=O)[nH]1 → NCc1cc(=O)[nH]c(O)n1: 49
CN(C)CNC(=O)COO → C[NH+](C)C/N=C(\[O-])COO: 43
COP(=O)(CC(=O)NCS(C)(=O)=O)OC → COP(O)(=CC(=O)NCS(C)(=O)=O)OC: 64
O=C1CC[SiH2]C1 → OC1=CC[SiH2]C1: 69
NC1NCC(=S)O1 → NC1NC=C(S)O1: 67
CN(C)CC(=O)NCCN → CN(C)CC(=O)N[CH-]C[NH3+]: 62